Partners for O/C=C/S: lowest calculated barriers found (gas phase, no zero-point energy; reactants and products apart; closed-shell steps only; from a machine-learned potential, ±0.6 kcal/mol)

nitrone: CN1C[C@H](S)[C@@H](O)O1, barrier 10 kcal/mol, ΔE -35 kcal/mol
N,N-dimethylvinylamine: C[C@H]([C@@H](S)C=O)N(C)C, barrier 12 kcal/mol, ΔE -26 kcal/mol
1,3-butadiene: C=C[C@H](C)[C@H](O)C=S, barrier 20 kcal/mol, ΔE -21 kcal/mol
isoprene: CC1=CC[C@H](S)[C@@H](O)C1, barrier 25 kcal/mol, ΔE -45 kcal/mol
hydrogen chloride: OC(Cl)CS, barrier 27 kcal/mol, ΔE -21 kcal/mol
furan: O[C@H](C=S)[C@H]1C=COC1, barrier 29 kcal/mol, ΔE -8 kcal/mol
aniline: NC1=CC=C[C@H]([C@@H](O)C=S)C1, barrier 35 kcal/mol, ΔE 3 kcal/mol
hydrogen fluoride: OC(F)CS, barrier 39 kcal/mol, ΔE -22 kcal/mol
methanol: COC(O)CS, barrier 46 kcal/mol, ΔE -23 kcal/mol
trimethylamine: CNC.CO/C=C/S, barrier 71 kcal/mol, ΔE 8 kcal/mol